Partners for CC(=O)OC(=O)Cc1ccc(Cl)cc1: lowest calculated barriers found (electronic energies, gas phase; relative to separate molecules; products apart, ions in contact; closed-shell steps only; machine-learned potential, ±5 kJ/mol)

| partner | products | barrier (kJ/mol) | reaction energy (kJ/mol) |
|---|---|---|---|
| formaldehyde oxide | CC1(OC(=O)Cc2ccc(Cl)cc2)OCOO1 | -16 | -208 |
| diazomethane | CC(=O)OC(=O)CC1=CC=C(Cl)[C@H]2N=NC[C@@H]12 | 105 | -24 |
| hydrogen bromide | CC(=O)OC(=O)C[C@@H]1C=C[C@@](Cl)(Br)C=C1 | 176 | 68 |
| hydrogen sulfide | CC(O)(S)OC(=O)Cc1ccc(Cl)cc1 | 177 | -25 |
| formic acid | CC(=O)OC(O)(Cc1ccc(Cl)cc1)OC=O | 162 | -26 |
| nitrone | C=[N+](C)OC(C)=O.O=C([O-])Cc1ccc(Cl)cc1 | 62 | 48 |
| phosphine | CC=O.O=C(Cc1ccc(Cl)cc1)OP | 276 | 2 |
| vinyl alcohol | C=C(OC(=O)Cc1ccc(Cl)cc1)OC(C)O | 157 | -4 |